Computed reactions, easiest found (gas phase, electronic energies; products apart; closed-shell steps only; ±0.6 kcal/mol)

{"reactant": "CC[C@@]1(C)[C@@H](Br)[C@@H](C#N)[C@H]1[SiH3]", "reactions_kcal_mol": [{"product": "CC[C@](C)(C=[SiH2])[C@@H](Br)C=C=N", "barrier": 66.8, "reaction_energy": 41.9}]}

* * *

{"reactant": "C=C(S)CN(C)CCC", "reactions_kcal_mol": [{"product": "C=C(C)S.CC/C=N\\C", "barrier": 57.8, "reaction_energy": 15.8}, {"product": "C=C=S.CCCN(C)C", "barrier": 84.7, "reaction_energy": 27.7}, {"product": "C#CCN(C)CCC.S", "barrier": 86.6, "reaction_energy": 37.1, "type": "loss of hydrogen sulfide"}, {"product": "C=C=CN(C)CCC.S", "barrier": 91.4, "reaction_energy": 33.9, "type": "loss of hydrogen sulfide"}, {"product": "CCCN1CCC(S)C1", "barrier": 106.8, "reaction_energy": -13.9}]}

* * *

{"reactant": "C=CNC1=NC1", "reactions_kcal_mol": [{"product": "C=CNC1=CN1", "barrier": 58.9, "reaction_energy": 37.8, "type": "[1,3] hydrogen shift"}, {"product": "C/C=N/C1=NC1", "barrier": 71.7, "reaction_energy": 1.6, "type": "[1,3] hydrogen shift"}, {"product": "C=CN=C=NC", "barrier": 72.7, "reaction_energy": -17.6}, {"product": "C=C/N=C1\\CN1", "barrier": 76.5, "reaction_energy": 6.0, "type": "[1,3] hydrogen shift"}, {"product": "C1=NC2CN2C1", "barrier": 76.8, "reaction_energy": -14.4}]}

* * *

{"reactant": "C[C@](O)(F)[C@@]1(O)N[C@H]1[SiH3]", "reactions_kcal_mol": [{"product": "C[C@](O)(F)C(=O)[C@@H](N)[SiH3]", "barrier": 45.0, "reaction_energy": -12.7}, {"product": "C[C@](O)(F)[C@H](O)/N=C/[SiH3]", "barrier": 85.7, "reaction_energy": -5.2}]}

* * *

{"reactant": "CC(C)=C(N)[SiH](C)C", "reactions_kcal_mol": [{"product": "CC(C)C(=N)[SiH](C)C", "barrier": 68.9, "reaction_energy": 0.2, "type": "[1,3] hydrogen shift"}, {"product": "CC(C)[C@]1(N)C[Si@H]1C", "barrier": 69.0, "reaction_energy": 23.0}, {"product": "CC(C)=C1N[Si]1(C)C.[H][H]", "barrier": 77.0, "reaction_energy": 36.4, "type": "loss of hydrogen"}, {"product": "C.C=C(C)/C(N)=[SiH]/C", "barrier": 84.1, "reaction_energy": 48.2, "type": "loss of methane"}, {"product": "C=[SiH]C.CC(C)=CN", "barrier": 85.8, "reaction_energy": 51.8}, {"product": "C.C=C(C)/C(N)=[SiH]\\C", "barrier": 85.9, "reaction_energy": 49.0, "type": "loss of methane"}, {"product": "C.CC(=C=N)[SiH](C)C", "barrier": 97.5, "reaction_energy": 18.7, "type": "loss of methane"}]}

* * *

{"reactant": "C#CO/C(COC(N)S)=N\\C", "reactions_kcal_mol": [{"product": "C#CO[C@]1(NC)CO[C@@H](N)S1", "barrier": 25.5, "reaction_energy": -15.2}, {"product": "C#CO/C(CO)=N\\C.NC=S", "barrier": 34.7, "reaction_energy": -1.9}, {"product": "C#CO/C(COC=N)=N\\C.S", "barrier": 36.1, "reaction_energy": 7.6, "type": "loss of hydrogen sulfide"}]}